Easiest computed reactions found for CC#CC(C)Cl, by partner (electronic energies, gas phase; reactants and products apart; closed-shell steps only; ±0.03 eV)

| partner | products | barrier (eV) | reaction energy (eV) |
|---|---|---|---|
| ozone | CC1=C(C(C)Cl)OOO1 | 0.32 | -2.81 |
| formonitrile oxide | Cc1oncc1C(C)Cl | 0.65 | -3.50 |
| vinyl alcohol | C=C=C(CCO)C(C)Cl | 1.59 | -0.88 |
| hydrogen chloride | C/C=C(/Cl)C(C)Cl | 1.72 | -1.24 |
| hydrazine | CC=C=C(C)Cl.NN | 2.10 | 0.03 |